Computed reactions, easiest found (electronic energies, gas phase; reactants and products apart; machine-learned potential, ±3 kJ/mol)

reaction, barrier, reaction energy (kJ/mol)
C[C@@H]1[C@H]2C=CN(N)[C@H]12>>C/C=C1\C=CN=C1.N  195  -416
BC(=C)SN=C.C=C1C(=O)C1O>>C=[N+]1[BH2-][C@@]2(COC3=C(C2)[C@@H]3O)S1  79  -153
C=C(C)C(C)([SiH3])C(Cl)Cl>>C=C(C)/C(C)=C\Cl.[SiH3]Cl  184  -51
CC#CC(O)(F)N(C)C#N>>CC#CC(=O)N(C)C#N.F  122  -23
CC#CC(O)(F)N(C)C#N>>CC#CC(=O)F.CN=C=N  160  +28
CC#CC(O)(F)N(C)C#N>>CN=C=NC(C)=C=C(O)F  174  +47
CC#CC(O)(F)N(C)C#N>>CC#CC(=O)F.CNC#N  182  +13
CC#CC(O)(F)N(C)C#N>>C=C=C=C(O)N(C)C#N.F  221  +103
CC#CC(O)(F)N(C)C#N>>C=NC#N.CC=C=C(O)F  234  +125
CC#CC(O)(F)N(C)C#N>>CC(=C=C(O)F)N(C)C#N  254  +14